Easiest reactions found, calculated (gas phase, no zero-point energy; ±0.5 kcal/mol)

From C=C(N)/C=C/S

| product | barrier (kcal/mol) | reaction energy (kcal/mol) |
|---|---|---|
| NC1=CC(S)C1 | 38 | 8 |
| C=C(N)CC=S | 59 | 3 |
| C/C(N)=C/C=S | 59 | -15 |
| CC(=N)/C=C/S | 62 | -4 |
| C=C([NH3+])/C=C/[S-] | 64 | 38 |